Easiest reactions found, calculated (gas phase, no zero-point energy; products apart; closed-shell steps only; ±3 kJ/mol)

reaction, reaction energy, barrier (kJ/mol)
CCC1(O)COC=NN1 >> CCC(=O)CO/C=N\N  +57  180
CCC1(O)COC=NN1 >> CCC(=O)COCN=N  +102  237
CCC1(O)COC=NN1 >> CCC1=NN=COC1.O  +65  255
CCC1(O)COC=NN1 >> CCC1=COC=NN1.O  +76  262
CCC1(O)COC=NN1 >> C=C(O)CC.N=NC=O  +148  263